Lowest calculated barriers found (electronic energies, gas phase; reactants and products apart; machine-learned potential)

From CC(C)=C(C)N1NC1CN
→ C=C(C)/C(C)=N/C(N)CN: barrier 177 ± 3 kJ/mol, ΔE -142 ± 3 kJ/mol
→ CC(C)[C@@]1(C)NC[C@@H]2NN21: barrier 266 ± 3 kJ/mol, ΔE -75 ± 3 kJ/mol

---

From C[C@@H]1C(=S)[C@@H](P)[C@@]1(C)Br
→ C[C@H](C=S)[C@](C)(Br)C=P: barrier 187 ± 9 kJ/mol, ΔE 25 ± 3 kJ/mol
→ Br.CC1=C(C)C(P)C1=S: barrier 203 ± 3 kJ/mol, ΔE 68 ± 3 kJ/mol
→ CC1=C(S)[C@@H](P)[C@@]1(C)Br: barrier 216 ± 3 kJ/mol, ΔE 9 ± 3 kJ/mol
→ C[C@@H]1C(=S)PC[C@@]1(C)Br: barrier 254 ± 3 kJ/mol, ΔE -94 ± 3 kJ/mol

---

From FC1=NCC1.N#CC1(Cl)BC1
→ N=C([C@@]1(Cl)BC1)[C@]1(F)CC=N1: barrier 167 ± 4 kJ/mol, ΔE -35 ± 3 kJ/mol

---

From CC(C)(C)CNC(Cl)=C=O
→ CC(C)(C)CN=C=C=O.Cl: barrier 201 ± 9 kJ/mol, ΔE 122 ± 3 kJ/mol
→ C=[NH+]/C(Cl)=C(/[O-])C(C)(C)C: barrier 288 ± 3 kJ/mol, ΔE 32 ± 3 kJ/mol
→ CC(C)(C)C/N=C\C(=O)Cl: barrier 322 ± 3 kJ/mol, ΔE -78 ± 3 kJ/mol
→ C=NC(Cl)=C=O.CC(C)C: barrier 424 ± 3 kJ/mol, ΔE 78 ± 3 kJ/mol

---

From CP[C@@]12CC(=O)[C@@H]1C2
→ C=C(CC=C=O)PC: barrier 115 ± 2 kJ/mol, ΔE -3 ± 2 kJ/mol
→ C/P=C1/CC=C(O)C1: barrier 200 ± 2 kJ/mol, ΔE -59 ± 2 kJ/mol
→ C/P=C1/CCC(=O)C1: barrier 215 ± 9 kJ/mol, ΔE -103 ± 2 kJ/mol
→ C/P=C1/CC1C(C)=O: barrier 298 ± 9 kJ/mol, ΔE 11 ± 2 kJ/mol
→ C/P=C1\CC(=O)C1C: barrier 306 ± 9 kJ/mol, ΔE -22 ± 2 kJ/mol
→ C=C/C(=C\C=O)PC: barrier 359 ± 2 kJ/mol, ΔE -20 ± 2 kJ/mol

---

From BC1(C)CN1OC(=O)C(=C)O
→ C=C(O)C(=O)O[BH2-][N+]1=C(C)C1: barrier 104 ± 3 kJ/mol, ΔE -263 ± 3 kJ/mol
→ B/C(C)=N\COC(=O)C(=C)O: barrier 169 ± 3 kJ/mol, ΔE -157 ± 3 kJ/mol
→ BC1(C)C=N1.C=C(O)C(=O)O: barrier 186 ± 3 kJ/mol, ΔE -52 ± 3 kJ/mol

---

From C#C[C@@H](C)[C@]1(N=O)C[C@H]1N
→ C#CC(C)/C(CC=N)=N/O: barrier 10 ± 3 kJ/mol, ΔE -104 ± 3 kJ/mol
→ C#C[C@@H](C)C1=NOC[C@H]1N: barrier 132 ± 9 kJ/mol, ΔE -127 ± 3 kJ/mol
→ C#CC(C)/C(CC=N)=N\O: barrier 189 ± 3 kJ/mol, ΔE -102 ± 3 kJ/mol
→ C#CC(C)/C(N=O)=C(\C)N: barrier 223 ± 9 kJ/mol, ΔE -87 ± 3 kJ/mol

---

From CC1=CCSN1
→ C=C/C(C)=[NH+]\[S-]: barrier 121 ± 2 kJ/mol, ΔE 46 ± 2 kJ/mol
→ CC(=N)C1CS1: barrier 202 ± 9 kJ/mol, ΔE -7 ± 2 kJ/mol
→ C=C/C(C)=[NH+]/[S-]: barrier 207 ± 9 kJ/mol, ΔE 38 ± 2 kJ/mol
→ Cc1ccsn1.[H][H]: barrier 265 ± 2 kJ/mol, ΔE 8 ± 2 kJ/mol

---

From CC(=C=C=O)N=C=C=O
→ CC1=NC(=C=O)C1=C=O: barrier 86 ± 9 kJ/mol, ΔE -94 ± 3 kJ/mol
→ C=C=C=C=O.N#CC=O: barrier 150 ± 3 kJ/mol, ΔE -26 ± 3 kJ/mol

---

From CSNOC(=O)ONC(C)[SiH3]
→ CC=N.CSNOC(=O)O[SiH3]: barrier 137 ± 3 kJ/mol, ΔE -204 ± 3 kJ/mol
→ CC(=N)[SiH3].CSNOC(=O)O: barrier 139 ± 3 kJ/mol, ΔE -99 ± 3 kJ/mol
→ CC1N[SiH2]1.CSNOC(=O)O: barrier 215 ± 3 kJ/mol, ΔE -79 ± 3 kJ/mol
→ CSC(=O)ONC(C)[SiH3].N=O: barrier 251 ± 3 kJ/mol, ΔE 98 ± 3 kJ/mol
→ CSNOC(=O)O.[SiH3]C1CN1: barrier 260 ± 3 kJ/mol, ΔE -26 ± 3 kJ/mol

---

From C/C=C/C(=O)C(=O)Br
→ C/C=C/C(=O)Br.[C-]#[O+]: barrier 139 ± 2 kJ/mol, ΔE -9 ± 2 kJ/mol
→ CC1C=C(C(=O)Br)O1: barrier 202 ± 2 kJ/mol, ΔE 94 ± 2 kJ/mol
→ C=C[C@@H]1C(=O)[C@@]1(O)Br: barrier 305 ± 2 kJ/mol, ΔE 190 ± 2 kJ/mol
→ CC=C=C(O)C(=O)Br: barrier 313 ± 2 kJ/mol, ΔE 80 ± 2 kJ/mol

---

From CC(P)(CF)C(N)=O
→ C[C@@]1(CF)P[C@@]1(N)O: barrier 171 ± 2 kJ/mol, ΔE 108 ± 2 kJ/mol
→ CC(P)(CF)C(=N)O: barrier 196 ± 2 kJ/mol, ΔE 55 ± 2 kJ/mol
→ CC1(CP)OC1=N.F: barrier 233 ± 2 kJ/mol, ΔE 193 ± 2 kJ/mol
→ C=C(C)C(N)=O.FP: barrier 248 ± 2 kJ/mol, ΔE 22 ± 2 kJ/mol
→ CC1(C(N)=O)CP1.F: barrier 260 ± 2 kJ/mol, ΔE 25 ± 2 kJ/mol
→ C[C@@]1(CF)PO[C@H]1N: barrier 339 ± 2 kJ/mol, ΔE 74 ± 2 kJ/mol
→ CC(P)CF.N=C=O: barrier 360 ± 2 kJ/mol, ΔE 69 ± 2 kJ/mol
→ CC(=P)CF.NC=O: barrier 418 ± 2 kJ/mol, ΔE 116 ± 2 kJ/mol